Loss of bromide, calculated (gas phase, no zero-point energy; relative to separate molecules; products in contact; closed-shell steps only; machine-learned potential)

barrier, reaction energy in kcal/mol
OC/C(O)=N\O.OC1(Br)CC1>>O=C1CC1.OC/C(O)=[NH+]\O.[Br-]  9.0 ± 0.8  -4.4 ± 0.8
C=C(CCBr)C(N)=O>>C=C1CCOC1=[NH2+].[Br-]  38.8 ± 0.6  38.0 ± 0.6
NCC(N)CBr>>NCCC=[NH2+].[Br-]  54.6 ± 0.5  6.6 ± 0.5
CC(C#CC=O)NBr>>CC(N)C#CC#[O+].[Br-]  64.4 ± 0.6  25.5 ± 2.1
NCC(N)CBr>>C=C(N)C[NH3+].[Br-]  64.7 ± 0.4  0.5 ± 0.5